Computed activation energies (electronic energies, gas phase; ±0.03 eV)

CCO[C@@H](C)[C@@](F)(Br)CC
* Br.C/C=C(\F)C(C)OCC, activation energy 2.18 eV
* CCO/C(C)=C(/Br)CC.F, activation energy 2.90 eV
* C/C=C(/Br)C(C)OCC.F, activation energy 2.91 eV
* C=CC(F)(Br)CC.CCO, activation energy 3.14 eV